Calculated reactions, lowest barriers found (gas phase, no zero-point energy; reactants and products apart; closed-shell steps only)

# C[SiH]1CCC1.N#CCC1=CNO1

| product | barrier (kcal/mol) | reaction energy (kcal/mol) |
|---|---|---|
| C[Si]1(/N=C/CC2=CNO2)CCC1 | 42.9 ± 0.8 | -26.0 ± 0.8 |
| C[Si]1(C2(CC#N)CNO2)CCC1 | 52.1 ± 0.9 | -31.9 ± 0.8 |

# C=C(O)[C@@H](CF)[C@@H](C)OC

| product | barrier (kcal/mol) | reaction energy (kcal/mol) |
|---|---|---|
| CO[C@H](C)[C@H](CF)C(C)=O | 57.6 ± 0.7 | -13.4 ± 0.7 |
| C=C(O)C(=C)C(C)OC.F | 60.4 ± 0.7 | 7.9 ± 0.7 |
| CC/C(O)=C\CF.CC=O | 82.4 ± 0.7 | 1.3 ± 0.7 |
| C=C=O.COC(C)CCF | 91.9 ± 0.7 | 13.7 ± 0.7 |

# CCC(O)=C=C(C)C(C)F

| product | barrier (kcal/mol) | reaction energy (kcal/mol) |
|---|---|---|
| CCC(=O)/C=C(/C)C(C)F | 45.9 ± 0.7 | -26.3 ± 0.7 |
| C=CC(C)=C=C(O)CC.F | 57.5 ± 0.7 | 12.8 ± 0.7 |
| C=CF.CC#CC(O)CC | 63.8 ± 0.7 | 31.2 ± 0.7 |
| C.CCC(=O)C#CC(C)F | 81.0 ± 0.7 | 13.3 ± 0.7 |
| CC=C=C=C(C)C(C)F.O | 82.4 ± 0.7 | 21.2 ± 0.7 |
| CC#CC(=O)CC.CCF | 84.9 ± 0.7 | 13.8 ± 0.7 |

# CC(C)CC1=C(O)C1

| product | barrier (kcal/mol) | reaction energy (kcal/mol) |
|---|---|---|
| CC(=C=O)CC(C)C | 56.4 ± 0.4 | -39.4 ± 0.3 |
| C=C1CC1O.C=CC | 61.2 ± 0.4 | 17.2 ± 0.3 |
| CC(C)CC1CC1=O | 67.2 ± 0.3 | -20.1 ± 0.3 |
| CC(C)CC1=CC1=O.[H][H] | 73.5 ± 0.3 | 14.5 ± 0.3 |
| C=C1CC1=O.CCC | 79.4 ± 0.4 | 14.3 ± 0.3 |